Computed reactions and their energies (electronic energies, gas phase; products apart; ±0.5 kcal/mol)

product, reaction energy (kcal/mol)

CC(=O)CC(O)F
C=C(C)O.O=CF	+21.1
CC(=O)/C=C\O.F	+9.2
CC(=O)CC=O.F	+14.9
CC(=O)/C=C/O.F	+17.5
C[C@]1(O)C[C@@H](F)O1	+14.6
C=C(O)CC(O)F	+11.8
C/C(O)=C/C(O)F	+10.5
CC(C)=O.O=CF	+10.1